Addition, calculated (electronic energies, gas phase; relative to separate molecules; closed-shell steps only; machine-learned potential)

(barrier, reaction energy; kcal/mol)
C#N.CSC1C=CCC1 → C=NC1C=C(SC)CC1: 43 ± 1, -6 ± 1
C=CO.[SiH3]C1C=CCC1 → O=CC[C@H]1CC[C@H]([SiH3])C1: 33 ± 1, -30 ± 1
CCO.[SiH3]C1C=CCC1 → CCO[C@H]1CCC[C@@H]1[SiH3]: 51 ± 1, -15 ± 1
C=CO.FCC1C=CCC1 → C[C@H](O)[C@H]1C=C(CF)CC1: 41 ± 1, -25 ± 1
C/C(O)=C(/O)S.OC1=C(Cl)SC1 → C[C@](O)(C(=O)S)[C@]1(O)CS[C@H]1Cl: 18 ± 1, -42 ± 1
C1=CC(C2CC2)CC1.C=COC → CO[C@H](C)[C@H]1C=C(C2CC2)CC1: 40 ± 1, -25 ± 1
C=[O+][O-].CS(=O)(=O)C1C=CCC1 → CS(=O)(=O)[C@H]1C=C[C@H](COO)C1: 26 ± 1, -53 ± 1
C=C(O)C1PS1.N#CC1NCS1 → C[C@](O)([C@H]1PS1)N1CS[C@H]1C#N: 48 ± 1, -24 ± 1
NC(=S)N=O.NCC#C[SiH3] → N=C(N=O)S/C(=C/[SiH3])CN: 22 ± 2, -18 ± 1
F.NC1C=CCC1 → N[C@H]1CCC[C@H]1F: 42 ± 1, -14 ± 1
C#N.C1=CCCC1 → N=CC1C=CCC1: 38 ± 1, -9 ± 1
Cl.NCC1C=CCC1 → NC[C@H]1CC[C@H](Cl)C1: 39 ± 1, -19 ± 1
C/N=C1N=CC\1=N/F.CC1=CC(S)=CO1 → CN[C@]1([C@H]2OC(C)=CC2=S)N=C/C1=N\F: 13 ± 1, -25 ± 1
C#N.N#CCC1C=CCC1 → N#CCC1CCC=C1C=N: 93 ± 1, -11 ± 1
C=CO.FC(F)(F)OC1C=CCC1 → O=CC[C@H]1CC[C@H](OC(F)(F)F)C1: 25 ± 1, -31 ± 1
C=[N+]=[N-].CP(C)C1C=CCC1 → C=NN=P(C)(C)C1C=CCC1: 26 ± 1, -21 ± 1
CCO.COC1C=CCC1 → CCO[C@H]1CC[C@H](OC)C1: 50 ± 1, -16 ± 1
CCC1C=CCC1.NO → CC[C@H]1CCC[C@H]1NO: 51 ± 1, -19 ± 1
C=CCS.NP(F)C(=O)N1OS1 → NP(F)C(O)(C/C=C\S)N1OS1: 31 ± 1, -16 ± 1
Br.ClCC1C=CCC1 → ClC[C@H]1CCC[C@H]1Br: 29 ± 1, -21 ± 1
CC(=O)O.NC1C=CCC1 → C=C(O)O[C@H]1CC[C@H](N)C1: 45 ± 1, 10 ± 1
Cc1ccc(C2C=CCC2)cc1.F → Cc1ccc([C@H]2CCC[C@@H]2F)cc1: 49 ± 1, -13 ± 1
C=P.ClCC1C=CCC1 → PCC1C=C(CCl)CC1: 22 ± 1, -26 ± 1
CC1C=CCC1.c1c[nH]cn1 → C[C@H]1CCC[C@@H]1[C@@H]1C=NC=N1: 46 ± 1, -8 ± 1
Cl.O=C(O)CC1C=CCC1 → O=C(O)C[C@H]1CC[C@H](Cl)C1: 40 ± 1, -18 ± 1